Calculated reactions, lowest barriers found (gas phase, electronic energies; products apart; from a machine-learned potential, ±2 kJ/mol)

{
  "reactant": "NC1=C(O)COCO1",
  "reactions_kj_mol": [
    {
      "product": "C=C(O)C(N)=O.C=O",
      "barrier": 123,
      "reaction_energy": -16,
      "type": "retro-[4+2] cycloaddition"
    },
    {
      "product": "N=C1OCOCC1O",
      "barrier": 249,
      "reaction_energy": -31
    },
    {
      "product": "N=C=C(O)COCO",
      "barrier": 292,
      "reaction_energy": 112
    },
    {
      "product": "[NH-]C1=C(O)COC[OH+]1",
      "barrier": 296,
      "reaction_energy": 280,
      "type": "[1,3] hydrogen shift"
    }
  ]
}